Calculated reactions (electronic energies, gas phase; relative to separate molecules; from a machine-learned potential)

CC1C/[C:1]1=N/[OH:2].Cc1n[c:3](=[O:4])os1 → CC1=N[C@:3]([C@:1]2(N=[O:2])C[C@H]2C)([OH:4])OS1 (addition): broken O2-H5; formed C1-C3, H5-O4; activation energy 36.1 ± 1.0 kcal/mol

CC1C/[C:1]1=N/[OH:2].Cc1n[c:3](=[O:4])os1 → CC1=N[C@@H:3]([O:4][C@:1]2(N=[O:2])C[C@H]2C)OS1 (addition): broken O2-H5; formed C1-O4, H5-C3; activation energy 60.9 ± 2.2 kcal/mol